Computed reactant, transition state and product (gas phase, electronic energies; ±0.03 eV)

CP(C)c1nccc(S)n1 → CP(C)c1nccc(=S)[nH]1 ([1,3] hydrogen shift)

Reactant (Å):
C 0.030 1.459 2.430
C -1.056 1.657 1.601
N -1.103 1.209 0.341
C -0.023 0.548 -0.085
N 1.089 0.307 0.630
C 1.105 0.761 1.879
P 0.001 0.016 -1.839
C -1.752 -0.481 -2.029
C 0.802 -1.622 -1.646
S 2.529 0.464 2.859
H 0.048 1.826 3.446
H -1.928 2.192 1.953
H -2.067 -1.175 -1.250
H -2.382 0.403 -1.993
H -1.868 -0.954 -3.004
H 1.839 -1.480 -1.349
H 0.299 -2.239 -0.903
H 0.783 -2.129 -2.611
H 3.175 -0.185 1.884

Transition state (Å), 1.21 eV above it:
C -0.079 1.536 2.495
C -1.106 1.695 1.582
N -1.092 1.224 0.323
C -0.004 0.553 -0.052
N 1.037 0.355 0.768
C 1.037 0.828 2.044
P 0.129 -0.015 -1.787
C -1.601 -0.559 -2.037
C 0.966 -1.623 -1.507
S 2.530 0.352 2.720
H -0.137 1.934 3.494
H -2.001 2.232 1.866
H -1.922 -1.270 -1.277
H -2.252 0.311 -2.008
H -1.674 -1.020 -3.021
H 1.999 -1.456 -1.206
H 0.463 -2.226 -0.752
H 0.977 -2.167 -2.452
H 2.253 -0.106 1.121

Product (Å), at -0.10 eV:
C -0.036 1.522 2.507
C -1.066 1.669 1.631
N -1.068 1.186 0.347
C 0.006 0.549 -0.025
N 1.071 0.369 0.804
C 1.143 0.820 2.108
P 0.150 -0.011 -1.768
C -1.582 -0.539 -2.021
C 0.962 -1.642 -1.506
S 2.481 0.525 3.028
H -0.081 1.920 3.508
H -1.965 2.195 1.924
H -1.910 -1.244 -1.259
H -2.224 0.337 -1.998
H -1.652 -1.002 -3.005
H 2.012 -1.519 -1.244
H 0.463 -2.241 -0.745
H 0.934 -2.175 -2.455
H 1.885 -0.139 0.484

Changing bonds at start, saddle and product (Å; atoms numbered as listed): S10-H19 1.34, 1.69, 2.70; N5-H19 2.48, 1.35, 1.01


N#CC1=NCCC1=O → N#CC1=C([O-])CC=[NH+]1 ([1,2] hydrogen shift)

Reactant (Å):
N -1.008 -2.743 -2.205
C -0.805 -1.851 -1.497
C -0.490 -0.754 -0.627
N -1.384 -0.054 -0.045
C -0.731 0.986 0.772
C 0.783 0.838 0.617
C 0.929 -0.340 -0.326
O 1.928 -0.851 -0.755
H -1.108 1.947 0.429
H -1.074 0.851 1.795
H 1.259 1.711 0.174
H 1.294 0.614 1.550

Transition state (Å), 2.64 eV above it:
N -1.137 -2.359 -2.448
C -0.816 -1.620 -1.615
C -0.394 -0.721 -0.608
N -1.268 -0.031 0.141
C -0.613 0.917 0.915
C 0.856 0.750 0.783
C 0.987 -0.342 -0.295
O 2.016 -0.762 -0.766
H -1.538 1.085 -0.147
H -1.178 1.401 1.695
H 1.396 1.655 0.509
H 1.285 0.382 1.718

Product (Å), at 0.60 eV:
N -1.278 -2.026 -2.591
C -0.820 -1.359 -1.756
C -0.300 -0.544 -0.741
N -1.128 0.245 0.033
C -0.533 0.949 0.967
C 0.921 0.663 0.891
C 1.045 -0.359 -0.264
O 2.082 -0.864 -0.640
H -2.126 0.266 -0.121
H -1.090 1.591 1.626
H 1.507 1.555 0.662
H 1.315 0.239 1.816

Bond lengths, start to saddle to product (Å; atoms in order): C5-H9 1.09, 1.42, 2.05; N4-H9 2.07, 1.18, 1.01